Calculated reactions, lowest barriers found (gas phase, no zero-point energy; products apart, ions in contact; closed-shell steps only; machine-learned potential)

C=C1[C@@H](N)C[C@@]1(Cl)N(C)C

| product | barrier (kJ/mol) | reaction energy (kJ/mol) |
|---|---|---|
| C=C1C(N(C)C)=CC1[NH3+].[Cl-] | 253 ± 3 | +165 ± 3 |
| C=C(Cl)N(C)C.C=C=CN | 261 ± 3 | +147 ± 3 |

---

C[C@@](N)(O)[C@@H](Br)CO

| product | barrier (kJ/mol) | reaction energy (kJ/mol) |
|---|---|---|
| CC(=O)C(Br)CO.N | 158 ± 2 | +35 ± 2 |
| CC(=N)C(Br)CO.O | 190 ± 2 | +50 ± 2 |
| C.NC(=O)C(Br)CO | 339 ± 2 | -18 ± 2 |

---

CC[SiH]1CSCC1=C=S

| product | barrier (kJ/mol) | reaction energy (kJ/mol) |
|---|---|---|
| SC1=C2CSC[SiH]2CC1 | 272 ± 3 | -33 ± 3 |
| C=C(C=S)[SiH](C=S)CC | 295 ± 9 | +89 ± 3 |
| C[C@@H]1S[C][C@H]2CSC[Si@H]12 | 302 ± 3 | +171 ± 3 |

---

CNC(C)(C)/C=N/S

| product | barrier (kJ/mol) | reaction energy (kJ/mol) |
|---|---|---|
| CNC(C)(C)/C=[NH+]/[S-] | 204 ± 2 | +14 ± 2 |
| C=N.CC(C)=CNS | 210 ± 2 | +94 ± 2 |
| C[NH2+]C(C)(C)/[C-]=N/S | 242 ± 2 | +232 ± 2 |
| CN1C(NS)C1(C)C | 263 ± 2 | +56 ± 2 |
| C=NS.CN=C(C)C | 292 ± 9 | +84 ± 2 |

---

CC1=COC[C@@H](C)[C@@H]1Cl

| product | barrier (kJ/mol) | reaction energy (kJ/mol) |
|---|---|---|
| CC1=COCC(C)=C1.Cl | 186 ± 3 | +76 ± 3 |
| C/C(C=O)=C\Cl.C=CC | 246 ± 3 | +122 ± 3 |
| C/C(C=O)=C/Cl.C=CC | 267 ± 3 | +132 ± 3 |
| C=C(C)[C@H](Cl)[C@@H](C)C=O | 313 ± 3 | +37 ± 3 |

---

COP[C@@]1(F)C[C@H]1C

| product | barrier (kJ/mol) | reaction energy (kJ/mol) |
|---|---|---|
| CO/P=C1\CC1C.F | 260 ± 2 | +58 ± 2 |
| CO/P=C(/F)C(C)C | 276 ± 9 | -32 ± 2 |
| CCC/C(F)=P/OC | 295 ± 9 | -32 ± 2 |
| CO[PH](F)=C1CC1C | 305 ± 3 | -10 ± 2 |
| COPC1=CC1C.F | 317 ± 2 | +145 ± 2 |
| COP1C[C@@H](C)[C@@H]1F | 422 ± 9 | -64 ± 2 |

---

CC(C)C1=CCC2(CO2)O1

| product | barrier (kJ/mol) | reaction energy (kJ/mol) |
|---|---|---|
| CC(C)C1=CCC(C=O)O1 | 190 ± 2 | -64 ± 2 |
| CC(C)c1ccc(CO)o1 | 201 ± 2 | -97 ± 2 |
| CC(C)C(=O)C1CC(=O)C1 | 215 ± 2 | -79 ± 2 |
| CC(C)C1=CCC(=O)CO1 | 240 ± 2 | -84 ± 2 |
| CC(C)C1=CCCC(=O)O1 | 266 ± 9 | -156 ± 2 |
| CC(C)C(=O)/C=C\C1CO1 | 313 ± 2 | +23 ± 2 |
| CC(C)C(=O)C/C=C1\CO1 | 326 ± 2 | +61 ± 2 |
| CC(C)=C=CCC1(O)CO1 | 367 ± 2 | +94 ± 2 |

---

NC/C(Cl)=C/CCP

| product | barrier (kJ/mol) | reaction energy (kJ/mol) |
|---|---|---|
| NCC1(Cl)CCCP1 | 208 ± 9 | -85 ± 2 |